Calculated relative energies of isomers, kcal/mol (electronic energies, gas phase; best shapes found)

isomer,energy
C=C1[C@@]2(S)[C@@](F)(Br)[C@@]12C=N,0.0
C=C1S[C@]12/C(=C\N)[C@]2(F)Br,2.1 ± 0.7
C#C[C@]1(S)/C(=C\N)[C@]1(F)Br,8.9 ± 0.7

isomer,energy
C=C(SCC)[C@H]1S[C@H]1C,0.0
C=CSC(CC)C(C)=S,1.4 ± 0.6
C=CS/C=C(\C)SCC,5.4 ± 0.6

isomer,energy
CN(C(=S)CF)C1C=N1,0.0
C/N=C(/CF)SC1C=N1,7.4 ± 0.7
C/N=C(\CF)SC1C=N1,10.5 ± 0.7
CN(C(=S)CF)N1C=C1,49.7 ± 0.7

isomer,energy
C=C(O)/C(O)=C/OC,0.0
COC(C)C(O)=C=O,7.7 ± 0.3
COC1CC(O)=C1O,9.8 ± 0.3
COCCC(O)=C=O,10.7 ± 0.3

isomer,energy
C=C/C(C=O)=C1\CCC(C)=N1,0.0
C=CC1(C=O)C/C1=N\C(=C)C,49.5 ± 0.8
C=CC1(C=O)C=C1N=C(C)C,55.3 ± 0.8

isomer,energy
C=C(F)C(=O)/C(F)=C/C,0.0
C=C/C(F)=C(\O)C(=C)F,9.6 ± 0.6
C=C(F)C(C)C(F)=C=O,16.2 ± 0.6
C=C(F)C1(O)C(C)=C1F,40.5 ± 0.6

isomer,energy
CNC1=CC(=S)[C@H](C)[C@H]1C,0.0
CNC1=CC(S)=C(C)C1C,12.9 ± 0.7
CN[C@]12CC(=S)[C@H](C1)[C@H]2C,28.6 ± 0.7
CC/C(C)=C(\C=C=S)NC,38.6 ± 0.7

isomer,energy
CO[C@H]1C(=O)[C@@H](C)[C@@H]1C,0.0
C/C=C/CC(=O)COC,1.3 ± 0.4
C=CC(C)C(=O)COC,2.4 ± 0.4
C=CC(C)/C(O)=C\OC,14.9 ± 0.4

isomer,energy
CC#CC(CBr)=C(C)C,0.0
C=C(C)C(=C=CC)CBr,2.6 ± 0.6
C=CC1=C(CBr)C1(C)C,20.3 ± 0.6

isomer,energy
CCC1(C)C=CP(C)C1,0.0
CC[C@]12C[C@H]1CP(C)C2,7.3 ± 0.6
CC[C@]1(C)[C@H]2CP(C)[C@H]21,24.7 ± 0.6
CCC1(C)CC#P(C)C1,60.4 ± 0.6